Isomers by computed energy, kcal/mol (gas phase, no zero-point energy; best shapes found; machine-learned potential, ±0.7 kcal/mol)

C=C1CC(C)C(CCl)=NO1 < C[C@@]12C[C@]1(C)C(CCl)=NO2 < C=C1CC(C)/C(=C\Cl)NO1 < C=C(C)/C(C)=C(/CCl)N=O < C=C=CC(C)/C(CCl)=N\O
0.0, 1.7, 12.7, 24.1, 25.2